Calculated start, saddle point and product (gas phase, no zero-point energy; ±3 kJ/mol)

S=C1CNC=C(Cl)O1 → C=C=S.N=CC(=O)Cl (retro-[4+2] cycloaddition)

12
reactant, positions in Å
S 0.072 -2.906 0.984
C 0.181 -1.373 0.491
C -0.460 -0.826 -0.759
N -1.010 0.490 -0.477
C -0.050 1.353 0.048
C 0.912 0.842 0.817
Cl 2.147 1.740 1.571
O 0.946 -0.492 1.177
H -1.242 -1.508 -1.074
H 0.323 -0.788 -1.530
H -1.527 0.880 -1.248
H -0.115 2.410 -0.140

12
transition state, 235 kJ/mol above the reactant
S 0.084 -3.217 0.881
C -0.155 -1.972 0.016
C -0.450 -0.918 -0.871
N -0.973 0.461 -0.270
C -0.024 1.354 0.148
C 0.884 0.914 1.136
Cl 2.173 2.103 1.500
O 0.885 -0.177 1.661
H -1.259 -1.204 -1.541
H 0.443 -0.710 -1.463
H -1.530 0.872 -1.008
H 0.101 2.312 -0.333

12
product, 78 kJ/mol relative to the reactant
S 1.027 -2.153 -0.017
C 0.607 -1.465 -1.346
C 0.241 -0.870 -2.456
N -1.758 0.824 1.289
C -0.530 0.819 0.980
C 0.473 0.637 2.087
Cl 2.097 1.165 1.560
O 0.275 0.221 3.172
H -0.704 -1.118 -2.916
H 0.895 -0.153 -2.932
H -2.328 0.963 0.457
H -0.117 0.949 -0.018

Changing bonds at start, saddle and product (Å; atoms numbered as listed): C2–O8 1.35, 2.65, 4.83; C3–N4 1.45, 1.59, 4.57


CC(=O)CCOC(=N)CF → C=CC(C)=O.NC(=O)CF

20
reactant, positions in Å
C -0.865 0.940 0.355
O -0.725 -0.307 1.051
C -1.222 -1.457 0.540
N -0.935 -2.586 1.039
C -2.217 -1.412 -0.587
C 0.328 1.163 -0.552
C 1.601 1.342 0.262
C 2.810 0.571 -0.185
O 1.618 2.082 1.220
F -1.654 -0.865 -1.734
H -0.881 1.696 1.136
H -1.797 0.977 -0.202
H -0.297 -2.465 1.823
H -3.084 -0.806 -0.323
H -2.519 -2.430 -0.803
H 0.173 2.083 -1.121
H 0.421 0.345 -1.264
H 3.664 0.810 0.440
H 3.030 0.795 -1.230
H 2.589 -0.496 -0.129

20
transition state, 191 kJ/mol above the reactant
C -0.376 1.526 0.126
O -1.884 0.585 0.858
C -1.782 -0.615 0.486
N -0.715 -1.373 0.752
C -2.772 -1.178 -0.505
C 0.588 0.625 -0.365
C 1.841 0.477 0.429
C 3.080 0.089 -0.331
O 1.833 0.621 1.635
F -3.249 -0.183 -1.329
H -0.182 2.004 1.074
H -1.025 2.041 -0.563
H -0.264 -0.986 1.585
H -3.613 -1.619 0.029
H -2.286 -1.942 -1.109
H 0.661 0.511 -1.441
H 0.052 -0.587 -0.006
H 3.903 -0.069 0.358
H 3.335 0.874 -1.043
H 2.893 -0.820 -0.904

20
product, -36 kJ/mol relative to the reactant
C 0.046 1.931 -1.104
O -2.374 0.260 0.451
C -2.215 -0.894 0.796
N -1.015 -1.512 0.841
C -3.377 -1.784 1.214
C 1.362 1.739 -1.229
C 2.079 0.670 -0.494
C 3.577 0.657 -0.632
O 1.505 -0.162 0.187
F -4.560 -1.109 1.119
H -0.569 1.312 -0.463
H -0.446 2.726 -1.647
H -0.175 -0.990 0.621
H -3.239 -2.106 2.247
H -3.421 -2.662 0.568
H 1.962 2.376 -1.867
H -0.930 -2.455 1.168
H 4.003 -0.106 0.012
H 3.984 1.636 -0.383
H 3.839 0.454 -1.671

Bond lengths, start to saddle to product (Å; atoms in order): C1–O2 1.44, 1.92, 3.33; C6–H17 1.09, 1.37, 5.35; N4–H17 3.97, 1.33, 1.00